Calculated relative energies of isomers, kcal/mol (gas phase, electronic energies; best shapes found; ±0.6 kcal/mol)

C[C@H]1C[C@@H](N)N=C(S)N1  0.0
CC(CC=N)NC(=N)S  11.9
C[C@H]1C[C@@H](N)N=C([S-])[NH2+]1  20.4

N#CCc1ccc(O)o1  0.0
N#C/C=C1/C=CC(O)O1  5.4
N#CCC=C=CC(=O)O  9.8
N#CC/C(O)=C/C=C=O  15.0
N#CC=C=CC=C(O)O  29.4
Oc1ccc(C2C=N2)o1  41.2
[NH+]#CCc1ccc([O-])o1  45.0